Addition, calculated (electronic energies, gas phase; relative to separate molecules; closed-shell steps only; from a machine-learned potential)

barrier, reaction energy in kcal/mol
CC(C#N)CS.CC1=C2[C-](Cl)[NH+]12 | CC(C#N)CSC1(C)[C-]2C(Cl)[NH+]21 | -1.4 ± 0.9 | -53.3 ± 0.9
FC1CC=C1S.NCC(=O)C=S | NCC(=O)[C@@H](S)[C@H]1C[C@H](F)C1=S | 11.0 ± 0.8 | -30.7 ± 0.8
C/C(S)=C/O.C/C=N/C=N | CC(=S)[C@@H](O)[C@@H](C)NC=N | 12.9 ± 0.7 | -29.0 ± 0.7
C=C(C)N(C)C.COC(S)OC | COC(OC)SC(C)(C)N(C)C | 14.2 ± 0.8 | -16.4 ± 0.8
CNNC#CN.COC1OC1=S | CNN=C=C(N)S[C@@H]1O[C@H]1OC | 20.3 ± 0.8 | -33.7 ± 0.8
N/C(=C/Cl)CS.N/N=C/O | N=C(CS)[C@@H](Cl)[C@H](O)NN | 24.2 ± 0.7 | -15.3 ± 0.7
CC(=C=S)CN.CC(P)ONN | C/C(=C\SPC(C)ONN)CN | 30.6 ± 0.8 | -38.2 ± 0.8
CC(C)=CN=S.N=C=C(O)Br | C=C(C)/C=N/SC(=N)C(O)Br | 30.7 ± 2.2 | -60.0 ± 2.1
C=CC(P)CC.N/C(S)=N/O | CC[C@@H](P)[C@H](C)N(O)C(N)=S | 33.0 ± 0.8 | -28.0 ± 0.8
FC1=NC1Br.NC1=CCO1 | N[C@@]1([C@]2(F)N[C@@H]2Br)C=CO1 | 33.3 ± 0.8 | -35.9 ± 0.7
CC#COP.FC1=CCCO1 | C=C=C(OP)C1(F)CCCO1 | 35.5 ± 0.8 | -38.5 ± 0.8
C=C1CC=C1O.S=C(S)C1CC1 | OC1=CCC1CSC(S)=C1CC1 | 36.0 ± 0.9 | -2.4 ± 0.8
C=CSCCC.S=C=NC=S | C=C(SCCC)C(=S)/N=C\S | 36.5 ± 0.8 | -11.7 ± 0.8
CC1SCC1=O.NC(F)C1CC1 | C[C@@H]1SC[C@@]1(O)N[C@@H](F)C1CC1 | 36.8 ± 0.9 | -7.6 ± 0.8
Cn1onc(N)c1=N.OC#CCP | Cn1on(/C(O)=C/CP)c(=N)c1=N | 36.9 ± 0.9 | -27.2 ± 0.9
C=C(C)CNS.CC1=CCC1 | C=C(CNS)CC1(C)CCC1 | 37.4 ± 0.8 | -23.9 ± 0.8
SC(S)C1CC1.[SiH3]/C=C/C=S | [SiH3]C/C=C/SSC(S)C1CC1 | 39.2 ± 0.8 | -25.9 ± 0.8
C=C1CNCO1.C=NC(C)CC | CC/C(C)=N/CC1(C)CNCO1 | 40.5 ± 0.8 | -28.1 ± 0.8
C/C=C1/CN1S.NSC(O)=C=O | C=C[C@@]1([C@@](O)(C=O)SN)CN1S | 41.3 ± 2.2 | -40.7 ± 0.9
SC(S)C1CC1.[SiH3]/C=C/C=S | [SiH3]C(/C=C\S)C1(C(S)S)CC1 | 41.6 ± 0.8 | -17.3 ± 0.8
C=NCNC.NC1OC1=C=S | CNCNCNC1OC1=C=S | 46.4 ± 0.8 | -17.9 ± 0.8
CC1(OP)CC1.CON(C)C=N | CON(C)CNPOC1(C)CC1 | 48.3 ± 0.9 | -28.2 ± 0.8
C/C(F)=C/O.NC(N)=CC=O | NC(N)(/C=C\O)C/C(F)=C/O | 50.8 ± 0.8 | 1.7 ± 0.8
C=CC1=NC1C.C=CSNNC | C/C=C1/C(C)N1/C=C\SNNC | 55.0 ± 0.8 | -14.0 ± 0.8
CN=C=CCCl.CSC(C)OO | C/N=C\[C@@H](CCl)OO[C@H](C)SC | 61.9 ± 0.9 | -18.9 ± 0.8